Calculated barriers (gas phase, electronic energies; relative to separate molecules; closed-shell steps only; from a machine-learned potential)

{
 "reactant": "C=C1C(=O)[C@@H]2C[C@H]1[C@]2(N)O",
 "reactions_kcal_mol": [
  {
   "product": "C=C1C(O)=CCC1C(N)=O",
   "barrier": 22.9,
   "error": 0.7
  },
  {
   "product": "CC1=CCC(C(N)=O)C1=O",
   "barrier": 32.7,
   "error": 0.7
  },
  {
   "product": "C=C1C(=O)CCC1C(=N)O",
   "barrier": 35.9,
   "error": 0.7
  },
  {
   "product": "C=C1C(=O)[C@@H]2C[C@H]1C2=N.O",
   "barrier": 60.0,
   "error": 0.7,
   "type": "loss of water"
  }
 ]
}


{
 "reactant": "CB(N)/N=C/CO",
 "reactions_kcal_mol": [
  {
   "product": "CBN.N#CCO",
   "barrier": 64.5,
   "error": 0.5
  },
  {
   "product": "CB(N)N/C=C/O",
   "barrier": 67.4,
   "error": 0.5,
   "type": "[1,3] hydrogen shift"
  },
  {
   "product": "C=O.[C-]#[N+]B(C)N.[H][H]",
   "barrier": 74.4,
   "error": 0.5
  },
  {
   "product": "C=C=NB(C)N.O",
   "barrier": 86.5,
   "error": 0.5,
   "type": "loss of water"
  }
 ]
}


{
 "reactant": "C[C@@H]1COC[C@@]1(Br)[C@H](N)O",
 "reactions_kcal_mol": [
  {
   "product": "C[C@@H]1COC[C@@]1(Br)C=O.N",
   "barrier": 40.7,
   "error": 0.7,
   "type": "loss of ammonia"
  },
  {
   "product": "Br.C[C@@H]1COC=C1[C@H](N)O",
   "barrier": 41.4,
   "error": 0.7,
   "type": "loss of hydrogen bromide"
  },
  {
   "product": "C[C@@H]1CO[C@H](Br)[C@@H]1[C@H](N)O",
   "barrier": 47.1,
   "error": 0.8
  },
  {
   "product": "Br.CC1COC/C1=C(/N)O",
   "barrier": 54.7,
   "error": 0.7,
   "type": "loss of hydrogen bromide"
  },
  {
   "product": "C[C@@H]1COC[C@@]1(Br)C=N.O",
   "barrier": 57.4,
   "error": 0.7,
   "type": "loss of water"
  },
  {
   "product": "C[C@@H]1COC[C@@H]1Br.NC=O",
   "barrier": 73.7,
   "error": 0.8
  },
  {
   "product": "CC1=C(C(N)O)C[OH+]C1.[Br-]",
   "barrier": 74.4,
   "error": 0.7,
   "type": "loss of bromide"
  }
 ]
}


{
 "reactant": "FC1(S)CCCCCS1",
 "reactions_kcal_mol": [
  {
   "product": "F.S=C1CCCCCS1",
   "barrier": 37.2,
   "error": 0.6,
   "type": "loss of hydrogen fluoride"
  },
  {
   "product": "FC(=S)CCCCCS",
   "barrier": 38.8,
   "error": 0.6
  },
  {
   "product": "FC1=CCCCCS1.S",
   "barrier": 65.2,
   "error": 2.1,
   "type": "loss of hydrogen sulfide"
  },
  {
   "product": "FC(S)CCCCC=S",
   "barrier": 69.1,
   "error": 2.1
  },
  {
   "product": "FCCCCCC(=S)S",
   "barrier": 73.4,
   "error": 0.6
  },
  {
   "product": "FC1(CS)CCCCS1",
   "barrier": 90.9,
   "error": 0.6
  }
 ]
}


{
 "reactant": "COCNN",
 "reactions_kcal_mol": [
  {
   "product": "C=[NH+][NH-].CO",
   "barrier": 52.5,
   "error": 0.4,
   "type": "loss of methanol"
  },
  {
   "product": "C=NN.CO",
   "barrier": 56.8,
   "error": 0.4,
   "type": "loss of methanol"
  }
 ]
}


{
 "reactant": "Br[C@@]12N[C@@H]1CO2",
 "reactions_kcal_mol": [
  {
   "product": "BrC1=[NH+][CH-]CO1",
   "barrier": 35.0,
   "error": 2.0,
   "type": "ring opening"
  },
  {
   "product": "C=CNC(=O)Br",
   "barrier": 36.2,
   "error": 0.5
  },
  {
   "product": "BrNC1=CCO1",
   "barrier": 46.0,
   "error": 2.2
  },
  {
   "product": "N=C1OCC1Br",
   "barrier": 46.9,
   "error": 2.0
  },
  {
   "product": "OCC1N=C1Br",
   "barrier": 51.4,
   "error": 0.4
  },
  {
   "product": "N=C(Br)C1CO1",
   "barrier": 57.0,
   "error": 2.0
  }
 ]
}


{
 "reactant": "N=C=CCCN.P/C=C/CCS",
 "reactions_kcal_mol": [
  {
   "product": "N#C[C@@H](CCN)[C@H](P)CCCS",
   "barrier": 20.9,
   "error": 0.8,
   "type": "addition"
  },
  {
   "product": "N=C[C@@H](CCN)[C@H](P)/C=C/CS",
   "barrier": 45.2,
   "error": 0.9,
   "type": "addition"
  }
 ]
}


{
 "reactant": "CC/C=C(/C)C(N)=C=N",
 "reactions_kcal_mol": [
  {
   "product": "CC/C=C(/C)C(=N)[C]N",
   "barrier": 40.4,
   "error": 0.6,
   "type": "[1,4] hydrogen shift"
  },
  {
   "product": "CC/C=C(/C)C(=N)C=N",
   "barrier": 48.9,
   "error": 0.6,
   "type": "[1,3] hydrogen shift"
  },
  {
   "product": "CCC/C(C)=C(\\N)C#N",
   "barrier": 58.3,
   "error": 0.6,
   "type": "[1,5] hydrogen shift"
  }
 ]
}


{
 "reactant": "S=C1[SiH2]CN2C[SiH]12",
 "reactions_kcal_mol": [
  {
   "product": "[S-]C1=[Si]2C[NH+]2C[SiH2]1",
   "barrier": 34.9,
   "error": 0.5,
   "type": "[1,2] hydrogen shift"
  },
  {
   "product": "SC1=[Si]2CN2C[SiH2]1",
   "barrier": 42.2,
   "error": 0.5,
   "type": "[1,3] hydrogen shift"
  },
  {
   "product": "SC1=[SiH]CN2C[SiH]12",
   "barrier": 56.9,
   "error": 2.1,
   "type": "[1,3] hydrogen shift"
  },
  {
   "product": "C=N[SiH](C)C1=[SiH]S1",
   "barrier": 57.5,
   "error": 2.1
  }
 ]
}


{
 "reactant": "C=C=N[Si]1(Cl)OCCP1ON",
 "reactions_kcal_mol": [
  {
   "product": "C=C=N[Si]1(Cl)OCCP(N)O1",
   "barrier": 29.9,
   "error": 0.8
  },
  {
   "product": "C=C=N[Si]1(ON)OCCP1Cl",
   "barrier": 44.8,
   "error": 0.8
  },
  {
   "product": "C=C=N[Si](O)(Cl)P(C=C)ON",
   "barrier": 77.5,
   "error": 0.8
  }
 ]
}


{
 "reactant": "[BH3-]/[O+]=C/C=C/C#N",
 "reactions_kcal_mol": [
  {
   "product": "BOC/C=C/C#N",
   "barrier": 14.1,
   "error": 0.5,
   "type": "[1,3] hydrogen shift"
  }
 ]
}


{
 "reactant": "C=C=C1S[C@@H]1[C@H](N)S",
 "reactions_kcal_mol": [
  {
   "product": "C=C=C1S[C@@H]1[C@H]([NH3+])[S-]",
   "barrier": 32.9,
   "error": 0.6,
   "type": "[1,3] hydrogen shift"
  }
 ]
}